Computed activation energies (gas phase, electronic energies; relative to separate molecules; closed-shell steps only)

reaction, barrier (kcal/mol)
C#C/C(N)=C(/C)NN=C=C=O>>C#CC(N)(C(C)=N)C(=O)C#N,15 ± 1
C#C/C(N)=C(/C)NN=C=C=O>>C#C/C(N)=C(/C)NC(=O)C#N,30 ± 2
C#C/C(N)=C(/C)NN=C=C=O>>C=C=C(N)/C(C)=N/N=C=C=O,46 ± 1
C=CCOC(=S)PC>>C/P=C1\OCC(C)S1,40 ± 1
C=CCOC(=S)PC>>C=CCO/C(S)=P\C,42 ± 1
C=CCOC(=S)PC>>C=CCSC(=O)PC,52 ± 1
C=CCOC(=S)PC>>CP1CCCOC1=S,55 ± 1
C=CCOC(=S)PC>>C=C=C.CPC(=O)S,56 ± 1
C=CCOC(=S)PC>>C=CCO.CP=C=S,59 ± 1
C=C1CSC/C(=C/Cl)O1>>C=C(C)O/C(C=S)=C\Cl,56 ± 1
C/C(N)=C(/S)Br.O=C1CN=CN1>>C/C(N)=C(\Br)SC1NCC(=O)N1,17 ± 1
C/C(N)=C(/S)Br.O=C1CN=CN1>>C[C@](N)([C@@H]1N=CC(=O)N1)[C@@H](S)Br,30 ± 1
C/C(N)=C(/S)Br.O=C1CN=CN1>>C=C(N)[C@@](S)(Br)[C@@H]1NCC(=O)N1,31 ± 1
C/C(N)=C(/S)Br.O=C1CN=CN1>>CC(=N)C(S)(Br)N1CNC(=O)C1,52 ± 1
C#C[C@@H]1C(=C)[C@@H]1OC>>C#CC(C=C=C)OC,48 ± 1
C#C[C@@H]1C(=C)[C@@H]1OC>>C#CC1C=C1C.C=O,57 ± 1
C#C[C@@H]1C(=C)[C@@H]1OC>>C=C1C=C=CC1OC,62 ± 2
C#C[C@@H]1C(=C)[C@@H]1OC>>C#C/C=C(/C=C)OC,66 ± 1
C#C[C@@H]1C(=C)[C@@H]1OC>>C#CCC(C#C)OC,72 ± 2
C#CC(C)O/N=C/CCl>>CC=C=CC(CCl)N=O,38 ± 1
C#CC(C)O/N=C/CCl>>C#CC=C.O=NCCCl,60 ± 1
CC(C)(N)C(=S)NS>>CC(C)(N)/C(S)=N\S,42 ± 1
CC(C)(N)C(=S)NS>>CC(C)(N)C(=N)SS,42 ± 1
CC(C)(N)C(=S)NS>>[CH2-]C(C)([NH3+])C(=S)NS,74 ± 1
CC[C@@]1(C)SNC[C@@H]1C>>CCC1(C)C(C)C[NH+]1[S-],55 ± 2
CC[C@@]1(C)SNC[C@@H]1C>>C/C=C(\C)C(C)CNS,59 ± 2
CC[C@@]1(C)SNC[C@@H]1C>>C=C(CC)C(C)CNS,65 ± 1
CC[C@@]1(C)SNC[C@@H]1C>>C=C(C)C(C)(CC)SN,80 ± 1
CC[C@@]1(C)SNC[C@@H]1C>>C=NSC(C)(CC)CC,104 ± 1
C/C=N/C(C)=C\CC>>CC[C@@H]1C(C)=N[C@@H]1C,41 ± 1
C/C=N/C(C)=C\CC>>CC/N=C(/C)C1CC1,67 ± 2
C/C=N/C(C)=C\CC>>C=C/C(C)=N\C(C)C,68 ± 1
C/C=N/C(C)=C\CC>>C=CN/C(C)=C\CC,72 ± 1
C/C=N/C(C)=C\CC>>CC/N=C1\CC1CC,72 ± 2
C/C=N/C(C)=C\CC>>CC1=NC(C)CCC1,87 ± 1
NNC(N)C=O.SC1=NOCC1>>NN[C@@H](N)[C@@H](O)N1OCCC1=S,11 ± 1
NNC(N)C=O.SC1=NOCC1>>NN/C(N)=C\OC1(S)CCON1,37 ± 1
CC1(C#N)CON(N)N1F>>CC1(C#N)CO[N+](=N)[N-]1.F,4 ± 1
CC1(C#N)CON(N)N1F>>CC(C#N)(CO)N(F)N=N,43 ± 1
CC1(C#N)CON(N)N1F>>C/C(C#N)=N/N(N)OCF,67 ± 1
C[BH2-][O+]1CC1C1CC1>>CBOCCC1CC1,35 ± 1
C[BH2-][O+]1CC1C1CC1>>CBOC(C)C1CC1,42 ± 1
C[BH2-][O+]1CC1C1CC1>>C[BH2-][O+]1CC=CCC1,46 ± 1